Computed reactant, transition state and product (gas phase, electronic energies; ±0.02 eV)

C=NCC(Cl)CCC → C=N/C=C/CCC.Cl (loss of hydrogen chloride)

20
reactant, positions in Å
C 1.75 1.12 -3.26
N 1.04 1.59 -2.33
C 0.11 0.68 -1.68
C 0.49 0.46 -0.23
Cl 2.05 -0.44 -0.16
C -0.58 -0.30 0.53
C -0.31 -0.46 2.02
C -1.46 -1.16 2.73
H 2.47 1.76 -3.75
H 1.68 0.08 -3.59
H 0.05 -0.29 -2.19
H -0.88 1.14 -1.70
H 0.70 1.42 0.24
H -0.72 -1.28 0.06
H -1.52 0.25 0.40
H 0.62 -1.03 2.15
H -0.14 0.52 2.46
H -1.24 -1.29 3.79
H -2.38 -0.58 2.64
H -1.64 -2.14 2.30

20
transition state, 2.42 eV above the reactant
C 1.79 1.42 -2.88
N 0.56 1.58 -2.64
C -0.09 0.61 -1.81
C 0.13 0.59 -0.42
Cl 1.85 -1.42 -0.70
C -0.82 -0.04 0.53
C -0.23 -0.52 1.85
C -1.31 -1.11 2.74
H 2.29 2.16 -3.49
H 2.37 0.57 -2.51
H 0.55 -0.41 -1.70
H -1.09 0.33 -2.14
H 0.99 1.11 -0.02
H -1.37 -0.83 0.02
H -1.55 0.77 0.72
H 0.54 -1.26 1.63
H 0.26 0.32 2.35
H -0.89 -1.45 3.69
H -2.09 -0.37 2.97
H -1.78 -1.96 2.26

20
product, +0.64 eV relative to the reactant
C 1.85 1.50 -2.57
N 0.59 1.49 -2.71
C -0.18 0.75 -1.80
C -0.12 0.89 -0.47
Cl 1.70 -2.23 -1.30
C -1.02 0.18 0.50
C -0.25 -0.44 1.66
C -1.18 -1.15 2.64
H 2.45 2.11 -3.23
H 2.36 0.91 -1.80
H 1.04 -1.13 -1.19
H -0.92 0.11 -2.26
H 0.59 1.61 -0.06
H -1.59 -0.58 -0.02
H -1.74 0.90 0.91
H 0.49 -1.14 1.28
H 0.30 0.34 2.19
H -0.63 -1.58 3.47
H -1.93 -0.47 3.04
H -1.71 -1.96 2.14

Bond lengths, start to saddle to product (Å; atoms in order): C3-H11 1.10, 1.21, 2.32; C4-Cl5 1.80, 2.66, 3.71; Cl5-H11 2.85, 1.93, 1.29


CC1=C(C)P(C)CCC1 → C.CC1=CCCP=C1C (loss of methane)

24
reactant, positions in Å
C -0.36 1.96 -1.59
C -0.42 0.71 -0.75
C 0.66 -0.04 -0.49
C 2.03 0.26 -1.06
P 0.63 -1.55 0.53
C 1.82 -1.04 1.84
C -0.96 -1.29 1.40
C -2.03 -0.96 0.35
C -1.81 0.42 -0.23
H -0.89 1.81 -2.54
H -0.87 2.77 -1.07
H 0.65 2.29 -1.81
H 2.57 0.98 -0.44
H 1.98 0.66 -2.07
H 2.64 -0.65 -1.11
H 1.57 -0.06 2.26
H 2.83 -1.01 1.44
H 1.80 -1.78 2.64
H -1.21 -2.20 1.95
H -0.88 -0.47 2.11
H -3.02 -1.01 0.79
H -1.99 -1.71 -0.44
H -2.51 0.59 -1.06
H -2.05 1.18 0.52

24
transition state, 3.07 eV above the reactant
C 0.04 1.63 -1.81
C -0.15 0.50 -0.84
C 0.83 -0.49 -0.72
C 2.06 -0.47 -1.59
P 0.85 -1.46 0.71
C 0.52 0.39 2.33
C -0.94 -1.81 1.02
C -1.89 -0.68 0.57
C -1.16 0.57 0.14
H -0.00 1.26 -2.84
H -0.73 2.39 -1.69
H 1.01 2.11 -1.69
H 2.57 0.50 -1.55
H 1.81 -0.66 -2.63
H 2.77 -1.23 -1.27
H -0.27 0.85 2.93
H 1.31 1.10 2.12
H 0.92 -0.43 2.93
H -1.16 -2.73 0.48
H -1.04 -2.04 2.08
H -2.58 -0.43 1.38
H -2.50 -1.04 -0.26
H -1.78 1.47 0.12
H -0.31 0.55 1.23

24
product, +0.74 eV relative to the reactant
C 0.15 1.67 -1.37
C -0.28 0.32 -0.88
C 0.69 -0.78 -0.91
C 1.87 -0.65 -1.84
P 0.59 -2.17 0.04
C 0.80 1.23 2.76
C -0.98 -1.85 0.95
C -2.03 -1.21 0.06
C -1.55 0.12 -0.46
H 0.48 1.65 -2.41
H -0.66 2.39 -1.28
H 0.99 2.05 -0.78
H 2.47 0.22 -1.59
H 1.53 -0.53 -2.87
H 2.50 -1.53 -1.79
H 0.01 1.62 3.40
H 1.64 1.92 2.77
H 1.12 0.26 3.13
H -1.34 -2.80 1.36
H -0.76 -1.20 1.80
H -2.97 -1.07 0.60
H -2.25 -1.88 -0.79
H -2.25 0.94 -0.51
H 0.42 1.12 1.75

Bond lengths, start to saddle to product (Å; atoms in order): P5-C6 1.84, 2.48, 4.36; C9-H24 1.10, 1.37, 3.12; C6-H24 4.65, 1.39, 1.09


CC1C=NPO1 → Cc1cnpo1.[H][H] (loss of hydrogen)

12
reactant, positions in Å
C 1.52 -0.30 0.54
C 0.22 0.38 0.15
C -1.02 -0.39 0.54
N -1.92 -0.57 -0.35
P -1.36 0.13 -1.84
O 0.15 0.48 -1.27
H 2.36 0.29 0.20
H 1.58 -0.39 1.63
H 1.57 -1.29 0.10
H 0.16 1.38 0.59
H -1.16 -0.73 1.56
H -2.03 1.37 -1.60

12
transition state, 1.56 eV above the reactant
C 1.52 -0.06 0.61
C 0.18 -0.03 -0.05
C -1.02 -0.63 0.43
N -2.01 -0.61 -0.43
P -1.43 0.11 -1.81
O 0.17 -0.04 -1.42
H 2.13 0.77 0.28
H 1.40 -0.01 1.69
H 2.04 -0.99 0.36
H -0.54 1.28 -0.07
H -1.17 -0.93 1.46
H -1.21 1.50 -0.79

12
product, +0.33 eV relative to the reactant
C 1.55 -0.35 0.54
C 0.21 -0.41 -0.10
C -1.02 -0.69 0.42
N -2.04 -0.65 -0.50
P -1.44 -0.27 -1.92
O 0.14 -0.15 -1.43
H 1.98 0.65 0.45
H 1.47 -0.60 1.59
H 2.23 -1.05 0.06
H -0.85 2.19 0.14
H -1.21 -0.94 1.45
H -0.93 2.63 -0.46

Bond lengths, start to saddle to product (Å; atoms in order): C2-H10 1.10, 1.49, 2.81; P5-H12 1.43, 1.73, 3.29; H10-H12 3.09, 1.01, 0.74